Loss of hydrogen fluoride: 10 computed examples (gas phase, electronic energies; products apart; closed-shell steps only; from a machine-learned potential, ±2 kJ/mol)

(reaction energy, barrier; kJ/mol)
CN(C)C(O)(F)CN>>CN(C)C(=O)CN.F  -10  88
CC1=C(O)C1F>>C=C1C=C1O.F  97  197
C/C=N\C(C)(F)CC>>C=C/N=C(/C)CC.F  66  202
C[C@]12C[C@H]1C[C@H](F)O2>>C[C@]12C[C@H]1C=CO2.F  75  226
C=C=C(C)C(F)(S)C(=C)C>>C#C/C(C)=C(/S)C(=C)C.F  40  236
C=C(F)[C@H](C)[C@@H](C)F>>C=C(F)/C(C)=C/C.F  46  256
C=C[C@](C)(F)O[C@]1(C)NO1>>C=C=C(C)OC1(C)NO1.F  130  268
CCP(F)/C(C)=C/OC>>C/C=P/C(C)=C/OC.F  174  290
C=C(F)[C@H](C)[C@@H](C)F>>C=C=C(C)C(C)F.F  107  308
C=C(F)[C@H](C)[C@@H](C)F>>C#C[C@H](C)[C@@H](C)F.F  113  329